Computed reactions, easiest found (gas phase, no zero-point energy; relative to separate molecules; products in contact; ±0.9 kcal/mol)

reaction, barrier, reaction energy (kcal/mol)
NCNOCN.[O-]/C=C1\OC=[S+]1 >> NC/[NH+]=C(/C=O)SC=O.NC[O-]  23  -49